C[Si](C)(Cl)CCl with 4 partners: lowest calculated barriers found (gas phase, electronic energies; reactants and products apart; closed-shell steps only; ±2 kJ/mol)

| partner | products | barrier (kJ/mol) | reaction energy (kJ/mol) |
|---|---|---|---|
| water | CCl.C[Si](C)(O)Cl | 197 | -106 |
| borane | BC[Si](C)(Cl)CCl.[H][H] | 64 | -6 |
| hydrogen cyanide | C/C=N\[Si](C)(Cl)CCl | 280 | -70 |
| methylborane | CBCl.C[SiH](C)CCl | 75 | +10 |